Easiest reactions found, calculated (gas phase, electronic energies; relative to separate molecules; ±4 kJ/mol)

reaction, barrier, reaction energy (kJ/mol)
COCC(=S)Cl.N=C=CC1CO1>>COC[C@@](S)(Cl)[C@@H](C#N)[C@H]1CO1,40,-179
COCC(=S)Cl.N=C=CC1CO1>>COC[C@@](S)(Cl)[C@@H](C#N)[C@@H]1CO1,51,-179